Calculated barriers (gas phase, no zero-point energy; relative to separate molecules; closed-shell steps only; machine-learned potential)

reactant: C1S[C@]12C[NH:3][C@H:2]2[Cl:1]
product: C1SC12C[N:3]=[CH:2]2.[ClH:1]
bonds: broken Cl1–C2, N3–H4; formed Cl1–H4
barrier: 123 ± 2 kJ/mol

reactant: Cl[C@@H:1]1NC[C@@:2]12[CH2:3][S:4]2
product: Cl[CH:1]1NC[C:2](=[S:4])[CH2:3]1
bonds: broken C1–C2, C3–S4; formed C1–C3
barrier: 252 ± 9 kJ/mol

reactant: [Cl:1][C@@H:2]1[NH:3][CH2:4][C@@:5]12[CH2:6][S:7]2
product: [Cl:1][S:7][CH2:4][C:5]([CH:2]=[NH:3])=[CH2:6]
bonds: broken Cl1–C2, N3–C4, C5–S7, C6–S7; formed Cl1–S7, C4–S7
barrier: 256 ± 2 kJ/mol

reactant: Cl[C@@H]1N[CH2:1][C@@:2]12C[S:3]2
product: ClC1N[CH:1]=[C:2]1C[SH:3]
bonds: broken C1–H4, C2–S3; formed S3–H4
barrier: 291 ± 2 kJ/mol

reactant: C1C2=NSC1N[S:2][CH2:1]2
product: C1C(=[CH2:1])N=[S+]C1N[S-:2]
bonds: broken C1–S2
barrier: 95 ± 9 kJ/mol

reactant: C1S[NH:1][CH:2]2CC1=N[S:3]2
product: C1S[N:1]=[CH:2]C/C1=N\[SH:3]
bonds: broken N1–H4, C2–S3; formed S3–H4
barrier: 195 ± 3 kJ/mol

reactant: C1C2=[N:4]SC1[NH:3][S:2][CH2:1]2
product: C1C(=[CH2:1])[NH:4]SC1[N:3]=[S:2]
bonds: broken C1–S2, N3–H5; formed N4–H5
barrier: 197 ± 2 kJ/mol

reactant: C1SN[CH:1]2SN=C1[CH2:2]2
product: C1SN[CH:1]=S=NC1=[CH2:2]
bonds: broken C1–C2
barrier: 223 ± 3 kJ/mol

reactant: COCC[OH:1].NC1C[CH:2]=[CH:3]N1
product: COCC[O:1][C@@H:2]1C[C@H](N)N[CH2:3]1
bonds: broken O1–H4; formed O1–C2, H4–C3
barrier: 248 ± 3 kJ/mol

reactant: CSC(Cl)[N:1](N)C(S)[SH:2]
product: CSC(Cl)[NH+:1](N)C(S)[S-:2]
bonds: broken S2–H3; formed N1–H3
barrier: 136 ± 3 kJ/mol

reactant: CSC(Cl)[N:1](N)[CH:2](S)[SH:3]
product: CSC(Cl)[NH:1]N.S[CH:2]=[S:3]
bonds: broken N1–C2, S3–H4; formed N1–H4
barrier: 158 ± 3 kJ/mol

reactant: CSC(Cl)N(N)[CH:1]([SH:2])[SH:3]
product: CSC(Cl)N(N)[CH:1]=[S:2].[SH2:3]
bonds: broken C1–S3, S2–H4; formed S3–H4
barrier: 167 ± 3 kJ/mol

reactant: CSC(Cl)N([NH2:1])[CH:2](S)S
product: CSC(Cl)N([NH3+:1])[C-:2](S)S
bonds: broken C2–H3; formed N1–H3
barrier: 257 ± 3 kJ/mol

reactant: CS[CH:1](N(C(S)S)[NH2:3])[Cl:2]
product: CS[C:1]N(C(S)S)[NH2:3].[ClH:2]
bonds: broken C1–Cl2, C1–H4, N3–H5; formed Cl2–H5, N3–H4
barrier: 263 ± 3 kJ/mol

reactant: c1cnc([CH2:2][Cl:3])c([CH3:1])n1
product: [ClH:3].c1cnc(=[CH2:2])c(=[CH2:1])n1
bonds: broken C1–H4, C2–Cl3; formed Cl3–H4
barrier: 253 ± 3 kJ/mol

reactant: Cc1n[cH:1]cnc1[CH2:2][Cl:3]
product: CC1=N[CH:1]([Cl:3])C=NC1=[CH2:2]
bonds: broken C2–Cl3; formed C1–Cl3
barrier: 264 ± 3 kJ/mol

reactant: ClCc1n[cH:2]cnc1[CH3:1]
product: ClCC1=N[CH2:2]C=NC1=[CH2:1]
bonds: broken C1–H3; formed C2–H3
barrier: 332 ± 3 kJ/mol

reactant: Cc1n[cH:1]cnc1[CH2:2]Cl
product: CC1=N[CH2:1]C=N/C1=[CH:2]\Cl
bonds: broken C2–H3; formed C1–H3
barrier: 333 ± 3 kJ/mol

reactant: Cc1nc[cH:1][n:2]c1CCl
product: Cc1nc[c-:1][nH+:2]c1CCl
bonds: broken C1–H3; formed N2–H3
barrier: 381 ± 3 kJ/mol

reactant: C=C1C[C:3]1=[C:4]=S.CO/C([NH2:1])=[CH:2]\N
product: C=C1C[C@@:3]1([C@@H:2](N)C(OC)=[NH:1])[CH:4]=S
bonds: broken N1–H5; formed C2–C3, H5–C4
barrier: 111 ± 4 kJ/mol

reactant: CO/C(N)=C\[NH2:1].S=C=C1CC1=[CH2:2]
product: CO/C(N)=C\[NH2+:1][CH2:2]C1=C([C-]=S)C1
bonds: formed N1–C2
barrier: 161 ± 4 kJ/mol

reactant: C/[CH:1]=C1\CC[CH:2]([CH2:3]C)[O:4]1
product: C[CH2:1]C(CC/[CH:2]=[CH:3]\C)=[O:4]
bonds: broken C2–O4, C3–H5; formed C1–H5
barrier: 238 ± 2 kJ/mol

reactant: CC[CH:3]1[CH2:2]C/C(=[CH:1]\C)[O:4]1
product: CC/[CH:3]=[CH:2]\CC([CH2:1]C)=[O:4]
bonds: broken C2–H5, C3–O4; formed C1–H5
barrier: 303 ± 9 kJ/mol

reactant: CC(=N)/C=[CH:2]/F.NC1CS[NH:1]1
product: C/C([NH-])=C\[CH:2](F)[NH+:1]1SCC1N
bonds: formed N1–C2
barrier: 112 ± 3 kJ/mol

reactant: C1SNC1[NH2:1].CC(=N)/[CH:2]=[CH:3]/F
product: CC(=N)[CH2:2][C@@H:3](F)[NH:1][C@H]1CSN1
bonds: broken N1–H4; formed N1–C3, H4–C2
barrier: 205 ± 3 kJ/mol

reactant: C[C@@]1([C@@:1](C)([Cl:2])[CH2:3]Cl)CS[C@@H]1Cl
product: C[C@@]1(/[C:1](C)=[CH:3]/Cl)CS[C@@H]1Cl.[ClH:2]
bonds: broken C1–Cl2, C3–H4; formed Cl2–H4
barrier: 200 ± 3 kJ/mol

reactant: C[C@@]1([C@@:1](C)([Cl:2])[CH2:3]Cl)CS[C@@H]1Cl
product: C[C@@]1(/[C:1](C)=[CH:3]\Cl)CS[C@@H]1Cl.[ClH:2]
bonds: broken C1–Cl2, C3–H4; formed Cl2–H4
barrier: 235 ± 3 kJ/mol

reactant: C[C@@:1](CCl)([Cl:2])[C@@:3]1(C)[C@@H](Cl)S[CH2:4]1
product: C[C@@:1]1(CCl)[C@@:3](C)([Cl:2])[C@@H](Cl)S[CH2:4]1
bonds: broken C1–Cl2, C3–C4; formed C1–C4, Cl2–C3
barrier: 246 ± 3 kJ/mol

reactant: C[C@](Cl)(CCl)[C@:1]1(C)[CH2:2][S:3][C@@H:4]1Cl
product: CC(Cl)(CCl)[C:1](C)=[CH2:2].Cl[CH:4]=[S:3]
bonds: broken C1–C4, C2–S3
barrier: 268 ± 9 kJ/mol

reactant: C[C:3]1=C([SH:4])CC1.O=C(Br)S[CH:2]=[CH2:1]
product: C[C@:3]1([C@H:2](SC(=O)Br)[CH3:1])CCC1=[S:4]
bonds: broken S4–H5; formed C1–H5, C2–C3
barrier: 81 ± 4 kJ/mol

reactant: C[C:3]1=C([SH:4])CC1.O=C(Br)S[CH:2]=[CH2:1]
product: C[C:3]1([CH2:1][CH2:2]SC(=O)Br)CCC1=[S:4]
bonds: broken S4–H5; formed C1–C3, C2–H5
barrier: 93 ± 4 kJ/mol

reactant: C=CS[C:1](Br)=[O:2].C[C:3]1=C([SH:4])CC1
product: C=CS[C@@H:1](Br)[O:2][C@@:3]1(C)CCC1=[S:4]
bonds: broken S4–H5; formed C1–H5, O2–C3
barrier: 169 ± 4 kJ/mol

reactant: C=CS[C:1](Br)=[O:2].C[C:3]1=C(S)[CH2:4]C1
product: C=CS[C@H:1](Br)[O:2][C@@:3]1(C)C[CH:4]=C1S
bonds: broken C4–H5; formed C1–H5, O2–C3
barrier: 192 ± 4 kJ/mol

reactant: CC[C@](C)(Cl)[C@H]1[CH2:1][C@@H:2]1[NH:3]C
product: CC[C@](C)(Cl)[C@@H]([CH3:1])/[CH:2]=[N:3]/C
bonds: broken C1–C2, N3–H4; formed C1–H4
barrier: 265 ± 3 kJ/mol

reactant: CC/[C:1](F)=C/O[CH3:2]
product: CC[CH:1](F)/C=[O+]\[CH2-:2]
bonds: broken C2–H3; formed C1–H3
barrier: 262 ± 2 kJ/mol

reactant: CO/C=[C:2](/[CH2:1]C)[F:3]
product: COC=[C:2]=[CH:1]C.[FH:3]
bonds: broken C1–H4, C2–F3; formed F3–H4
barrier: 310 ± 2 kJ/mol

reactant: CC/C(F)=[CH:1]/[O:2][CH3:3]
product: CCC(F)=[CH2:1].[O:2]=[CH2:3]
bonds: broken C1–O2, C3–H4; formed C1–H4
barrier: 335 ± 9 kJ/mol

reactant: CO/[CH:3]=[C:2](\F)C[CH3:1]
product: CO[CH2:3][C:2]1(F)C[CH2:1]1
bonds: broken C1–H4; formed C1–C2, C3–H4
barrier: 342 ± 9 kJ/mol